Loss of ketene, calculated (gas phase, no zero-point energy; products apart; closed-shell steps only)

(barrier, reaction energy; kJ/mol)
- C=C(O)OC(CO)COC → C=C=O.COCC(O)CO: 186 ± 2, 37 ± 2
- O=CCOC#CCl → C=C=O.O=C=CCl: 206 ± 2, -95 ± 2
- C=C=C(OC=C)C(F)=C=O → C=C=O.CC#CC(F)=C=O: 221 ± 3, 0 ± 3
- C=C=C(OC=C)C(F)=C=O → C=C=C=C(F)C=O.C=C=O: 241 ± 3, -6 ± 3
- CC(=O)C(C)(Cl)/N=C/CO → C/C(Cl)=N/CCO.C=C=O: 277 ± 3, 94 ± 3
- C=COC(C)C(C)=O → C/C=C(\C)O.C=C=O: 284 ± 1, 73 ± 1
- CCOC(=O)CP → C=C=O.CCOP: 287 ± 2, 154 ± 2
- CCP(C)NC(C)=O → C=C=O.CCP(C)N: 326 ± 2, 165 ± 2
- C=C1CC(C(C)=O)P(F)CO1 → C=C1CCP(F)CO1.C=C=O: 386 ± 3, 125 ± 3